Isomers, calculated energies in kJ/mol (gas phase, electronic energies; best shapes found)

isomer,energy
O=CC1(Cl)CCC(=O)O1,0
O=C1CCC(Cl)OC1=O,22 ± 3
O=CC(=O)CCC(=O)Cl,43 ± 3
O=CC1=CCC(O)(Cl)O1,82 ± 3
O=CC1(O)CC=C(Cl)O1,101 ± 3
O=CC(=O)C/C=C(/O)Cl,126 ± 3
O=C=C1CCC(O)(Cl)O1,136 ± 3

---

isomer,energy
OCCc1cccc(CCl)c1,0
ClC[C@H]1C=CC=C2CCO[C@@H]21,104 ± 3
ClCC1=CC2(CC=C1)CCO2,171 ± 3

---

isomer,energy
CC(=O)c1cccc(CCl)c1,0
C=C(O)c1cccc(CCl)c1,51 ± 3
C=C1C=CC(Cl)C(C(C)=O)=C1,107 ± 3
O=C1CC12C=CCC(CCl)=C2,245 ± 3

---

isomer,energy
CCOC(=C/C=S)/C(C)=N/C,0
CCOC(=C\C=S)/C(C)=N/C,11 ± 3
CCOC(=C=CS)/C(C)=N/C,88 ± 3
C#C/C(OCC)=C(/C)N(C)S,166 ± 3

---

isomer,energy
CC[C@]12C[C@H]1SC[C@H]2C,0
CC/C(=C\C=S)C(C)C,24 ± 3
CCC(CC=S)=C(C)C,45 ± 3
C=C(CC)CC(C)C=S,47 ± 3
C/C=C(\CC=S)C(C)C,48 ± 3
C=CC(C)(CC)CC=S,57 ± 3
CC[C@]1(CC=S)C[C@H]1C,75 ± 3

---

isomer,energy
COC(=O)CCc1ccco1,0
C#CCC(=O)CCC(=O)OC,118 ± 2
COC1(O)C=C=CC(=O)CC1,205 ± 2
C#CCC(=O)C/C=C(/O)OC,245 ± 2
COC(=O)CCC1C=C=CO1,297 ± 2

---

isomer,energy
CC1=NCNC(=S)C(=S)O1,0
C=NC1(C)OC(=S)C(=N)S1,17 ± 3
C=NC(=C)SC(=N)C(O)=S,71 ± 3
CC12N=CSC(=C(N)S1)O2,74 ± 3
CC12OC3=C(NCN1S3)S2,331 ± 3

---

isomer,energy
COC1CCC(=O)[SiH2]O1,0
CO[SiH2]C(=O)CCC=O,32 ± 3
COC(=O)CCC(=O)[SiH3],83 ± 3
COC(=O)C/C=C(\O)[SiH3],94 ± 3
COC(=O)C/C=C(/O)[SiH3],115 ± 3
COC1(O)CC=C([SiH3])O1,138 ± 3
COC(=O)CCC(O)=[SiH2],197 ± 3
COC1(O)CCC(=[SiH2])O1,232 ± 3

---

isomer,energy
CC(C)C(=O)CCC=O,0
CCC(=O)C(C)CC=O,5 ± 2
CC(C)=C1CCC(O)O1,15 ± 2
CC(C)C1=CCC(O)O1,21 ± 2
CC(C)C1(O)CC=CO1,24 ± 2
CC(C)/C(O)=C/CC=O,40 ± 2
CC(C)=C(O)CCC=O,44 ± 2
CC(C)C(=O)C/C=C/O,46 ± 2
CC(C)C1(O)CCC1=O,54 ± 2

---

isomer,energy
SC1=C(COCl)CSCC1,0
S[C@H]1C/C(=C\OCl)[C@@H](S)C1,22 ± 3
S[C@H]1C/C(=C\OCl)[C@H](S)C1,22 ± 3
C=C(COCl)C(S)CC=S,95 ± 3